Computed reactions and their energies (gas phase, no zero-point energy; relative to separate molecules; products apart, ions in contact; closed-shell steps only; from a machine-learned potential)

# C[Si](C)(C)CCl
→ CC[Si](C)(C)Cl: energy change -31.6 ± 0.4 kcal/mol
→ C=[Si](C)C.CCl: energy change +53.0 ± 0.4 kcal/mol  (loss of chloromethane)
→ C.C[Si](C)=CCl: energy change +51.7 ± 0.4 kcal/mol  (loss of methane)
→ C.C=[Si](C)CCl: energy change +53.8 ± 0.4 kcal/mol  (loss of methane)
# C=CC=C.NCCl
→ C/C=C\CNCCl: energy change -15.9 ± 0.5 kcal/mol  (addition)
→ C=CCCNCCl: energy change -14.3 ± 0.5 kcal/mol  (addition)
# CC=C=C(F)OC(=N)O
→ C/C=C\C(=O)F.N#CO: energy change -18.6 ± 0.6 kcal/mol
→ CC=C=C(F)OC(N)=O: energy change -18.6 ± 0.6 kcal/mol  ([1,3] hydrogen shift)
→ CCc1nc(O)oc1F: energy change -36.7 ± 0.6 kcal/mol
→ CC=C=C(F)OC#N.O: energy change +28.8 ± 0.6 kcal/mol  (loss of water)
# CC(C)=C1C=NC(C)O1
→ C/C=N\C1C(=O)C1(C)C: energy change +37.1 ± 0.6 kcal/mol  ([3,3] sigmatropic shift)
→ C=C/N=C\C(=O)C(C)C: energy change +17.2 ± 0.6 kcal/mol
→ Cc1ncc(C(C)C)o1: energy change -15.7 ± 0.6 kcal/mol  ([1,5] hydrogen shift)
# C/C(F)=C(/N)Cl.C1=CCC1
→ CC(F)(C(=N)Cl)C1CCC1: energy change -38.2 ± 0.7 kcal/mol  (addition)
→ C=C(F)C(N)(Cl)C1CCC1: energy change -31.0 ± 0.7 kcal/mol  (addition)
→ C[C@@H](F)[C@@](N)(Cl)[C@H]1C=CC1: energy change -25.6 ± 0.7 kcal/mol  (addition)
# CCN(O)COC
→ CC/N=C\OC.O: energy change -24.5 ± 0.5 kcal/mol  (loss of water)
→ CC/N=C/OC.O: energy change -34.2 ± 0.5 kcal/mol  (loss of water)
→ C/C=N/COC.O: energy change -24.7 ± 0.5 kcal/mol  (loss of water)
→ C=O.CCN(C)O: energy change +11.6 ± 0.5 kcal/mol  (loss of formaldehyde)
→ C=C.COCNO: energy change +23.6 ± 0.5 kcal/mol  (loss of ethylene)
→ CCNC(O)OC: energy change -41.6 ± 0.5 kcal/mol
→ CCN(CO)OC: energy change -3.9 ± 0.5 kcal/mol
# C/N=C/NN.NOC1=CNC1
→ CN[C@@H](NN)[C@]1(ON)C=NC1: energy change -17.3 ± 0.8 kcal/mol  (addition)
# CC(C)=CC=O.OC1(F)C=NC1
→ CC(C)[C@@H](C=O)[C@H]1N=C[C@@]1(O)F: energy change -23.8 ± 0.8 kcal/mol  (addition)
→ CC(C)[C@@H](C=O)[C@@H]1N=C[C@]1(O)F: energy change -19.8 ± 0.8 kcal/mol  (addition)
# C=C[C@@H]1CCCC[C@H]1Br
→ Br.C=CC1C=CCCC1: energy change +22.7 ± 0.7 kcal/mol  (loss of hydrogen bromide)
→ C=CCCC(Br)/C=C/C: energy change +20.1 ± 0.6 kcal/mol
→ C[C@@H]1[C@H]2CCC[C@@H]1[C@@H]2Br: energy change +7.1 ± 0.6 kcal/mol
# C/C=C1/OC(C)CO/C1=C\N
→ C=CC1=C(CN)OCC(C)O1: energy change -0.2 ± 0.8 kcal/mol  ([1,5] hydrogen shift)
# CN(N)CCC(C)(C)S
→ C=C(C)CCN(C)N.S: energy change +21.0 ± 0.6 kcal/mol  (loss of hydrogen sulfide)
→ C/N=C/CC(C)(C)S.N: energy change -13.1 ± 0.6 kcal/mol  (loss of ammonia)
→ C=NCCC(C)(C)S.N: energy change -8.8 ± 0.6 kcal/mol  (loss of ammonia)
→ CC(C)=S.CCN(C)N: energy change +18.3 ± 0.6 kcal/mol
→ C.CC(=S)CCN(C)N: energy change +15.7 ± 0.6 kcal/mol  (loss of methane)
# CC(C)[NH3+]
→ C=CC.[NH4+]: energy change +20.4 ± 0.3 kcal/mol  (loss of propene)
→ CCC[NH3+]: energy change +4.0 ± 0.3 kcal/mol
→ C.CC=[NH2+]: energy change +17.8 ± 0.3 kcal/mol  (loss of methane)
→ CC(C)=[NH2+].[H][H]: energy change +22.5 ± 0.3 kcal/mol  (loss of hydrogen)